Calculated relative energies of isomers, kcal/mol (gas phase, no zero-point energy; best shapes found)

C#CC=C=CC < C#CC(C)C#C < C#CC1CC1=C < C#CC1(C)C=C1
0.0, 5.2 ± 0.3, 7.9 ± 0.3, 21.1 ± 0.3

---

CP1N=CCO1 < C=C/N=[P+](/C)[O-] < C/P=N\CC=O < C=P1=NCCO1 < C=P/N=C\CO
0.0, 3.0 ± 0.4, 29.6 ± 0.4, 35.0 ± 0.4, 37.5 ± 0.4

---

C[C@@H]([C@@H]1CC1=C=S)[C@@H](N)O < C[C@H]1[C@@H]2C[C@H]2C(=S)O[C@@H]1N < C/C(=C\CC#CS)C(N)O < C[C-]([C@@H]1CC1=C=S)[C@@H]([NH3+])O
0.0, 0.1 ± 0.7, 1.6 ± 0.7, 66.2 ± 0.7

---

NCC1CCOCC1 < C[C@@H]1OCC[C@@H]1CN < C=CC(CN)CCO
0.0, 1.9 ± 0.6, 12.8 ± 0.6

---

C/N=C(\C#N)Cc1cccs1 < CN/C(C#N)=C/c1cccs1 < CN1C(C#N)=C[C@@H]2SC=C[C@@H]21 < C=NC(=C=N)Cc1cccs1 < C=C1SC=CC1N=C=C=NC
0.0, 0.8 ± 0.8, 9.5 ± 0.8, 28.0 ± 0.8, 69.8 ± 0.8

---

CS[C@@H](F)[C@@](C)(S)C=O < CS[C@@H](F)[C@@]1(C)S[C@H]1O < CS[C@@H](F)[C@@]1(C)S[C@@H]1O < C[S+]1OCC(C)([S-])C1F
0.0, 3.5 ± 0.6, 3.9 ± 0.6, 53.0 ± 0.7

---

C=C(NC)C(=O)OC < C/N=C(/C)C(=O)OC < C=N/C(C)=C(\O)OC
0.0, 2.8 ± 0.6, 19.6 ± 0.6

---

C=CC1(C)NCSCC1=O < C/C=C(/C)C(=O)CSC=N < C=C/C(C)=C(\O)CSC=N < C=CC(=C)C(=O)CSCN < C=CC(C)(N=C)C(=O)CS < C=C[C@@]1(C)N2CSC[C@]21O < C=[C-]C1(C)[NH2+]CSCC1=O
0.0, 4.7 ± 0.7, 12.1 ± 0.7, 16.1 ± 0.7, 17.4 ± 0.7, 20.2 ± 0.7, 64.1 ± 0.7

---

C=C(S)C(C)NC(C)=O < CO[C@]1(C)N[C@@H](C)C1=S < C[C@@H]1N[C@@]2(C)OC[C@@]12S
0.0, 36.1 ± 0.6, 36.5 ± 0.6

---

C/N=C\CNC(C)=O < C/N=C\C/N=C(\C)O < C=N[C@@H]1CN[C@@H](C)O1 < CNC1CN1C(C)=O < C=C(O)NC/C=N\C
0.0, 12.6 ± 0.6, 12.8 ± 0.6, 17.5 ± 0.6, 25.3 ± 0.6